Computed reactions and their energies (gas phase, no zero-point energy; reactants and products apart; machine-learned potential, ±0.6 kcal/mol)

product, reaction energy (kcal/mol)

Start: C=CO.N#CCCN
N=C(CC=O)CCN	-14  (addition)
CC(O)N=C=CCN	5  (addition)
NCC/C=N/CC=O	-5  (addition)
CC(O)NCCC#N	-23  (addition)
NCC=C=NCCO	8  (addition)

Start: O[SiH2]CC(O)NCS
O[SiH2]CC(O)[NH2+]C[S-]	14  ([1,3] hydrogen shift)
NCS.O=CC[SiH2]O	13
C=NC(O)C[SiH2]O.S	18  (loss of hydrogen sulfide)
C[SiH2]O.O=CNCS	-1